Addition, calculated barrier and reaction energy (gas phase, no zero-point energy; relative to separate molecules; ±0.9 kcal/mol)

(barrier, reaction energy; kcal/mol)
- F.O=C1C=C(CCl)C(=O)O1 → O=C1C=C(CCl)C(O)(F)O1: 38, -3
- CN.O=C1C=C(C(F)(F)F)C(=O)O1 → CNC1(O)C=C(C(F)(F)F)C(=O)O1: 26, -10
- CS.O=C1C=C(B(O)O)C(=O)O1 → CS[C@@H]1C(=O)OC(=O)[C@H]1B(O)O: 34, -19
- C=COC.NCC1=CC(=O)OC1=O → CO[C@@H](C)[C@@H]1C(=O)OC(=O)/C1=C\N: 30, -36
- Br.O=C1C=C(Br)C(=O)O1 → O=C1C=C(Br)C(O)(Br)O1: 25, -1
- CC(=O)O.NCC1=CC(=O)OC1=O → C=C(O)O[C@@H]1C(=O)OC(=O)[C@H]1CN: 54, 18